Calculated start, saddle point and product (electronic energies, gas phase; from a machine-learned potential, ±0.03 eV)

C=C1OCC(SC)=CC1S → CSC1=C[C@H]2S[C@@]2(C)OC1

Reactant (Å):
C -1.222 -2.238 -1.907
C -0.779 -1.124 -1.332
O 0.568 -0.924 -1.144
C 0.921 -0.721 0.221
C 0.007 0.240 0.923
S 0.438 0.747 2.551
C 2.063 1.495 2.292
C -1.168 0.595 0.395
C -1.635 0.030 -0.909
S -1.694 1.350 -2.182
H -2.272 -2.355 -2.123
H -0.536 -3.018 -2.195
H 0.922 -1.678 0.751
H 1.942 -0.343 0.204
H 2.814 0.759 2.020
H 2.338 1.935 3.248
H 2.009 2.281 1.542
H -1.805 1.309 0.897
H -2.672 -0.295 -0.833
H -0.386 1.627 -2.126

Transition state (Å), 1.74 eV above it:
C -0.654 -1.041 -2.686
C -0.660 -0.917 -1.289
O 0.321 -1.439 -0.610
C 0.530 -1.111 0.788
C -0.076 0.187 1.201
S 0.512 0.890 2.703
C 2.176 1.401 2.213
C -1.113 0.687 0.531
C -1.679 -0.002 -0.675
S -2.280 1.157 -1.946
H -1.599 -1.327 -3.137
H 0.224 -1.499 -3.122
H 0.115 -1.938 1.366
H 1.610 -1.116 0.907
H 2.799 0.551 1.946
H 2.609 1.888 3.084
H 2.126 2.109 1.390
H -1.581 1.617 0.822
H -2.536 -0.622 -0.374
H -0.990 0.197 -2.816

Product (Å), at -0.15 eV:
C -0.914 -1.590 -2.436
C -0.673 -0.389 -1.565
O 0.652 -0.293 -1.146
C 0.859 -0.565 0.234
C -0.048 0.240 1.124
S 0.463 0.579 2.770
C 1.976 1.524 2.474
C -1.267 0.575 0.691
C -1.713 0.097 -0.633
S -1.439 1.185 -2.088
H -1.952 -1.634 -2.753
H -0.663 -2.496 -1.880
H 0.725 -1.632 0.444
H 1.902 -0.320 0.417
H 2.767 0.905 2.059
H 2.294 1.892 3.446
H 1.772 2.367 1.819
H -1.939 1.166 1.297
H -2.672 -0.405 -0.665
H -0.276 -1.538 -3.315

Bond lengths, start to saddle to product (Å; atoms in order): S10–H20 1.34, 1.83, 3.21; C1–H20 3.96, 1.29, 1.09; C2–S10 2.77, 2.71, 1.83


BC(C)(C)C(C)O → [BH3-]C(C)(C)C(C)=[OH+] ([1,3] hydrogen shift)

Reactant (Å):
B 1.296 -0.368 1.217
C 0.028 -0.333 0.312
C -0.062 -1.481 -0.692
C -1.061 -0.540 1.397
C -0.174 1.040 -0.345
C 0.907 1.372 -1.351
O -1.411 1.141 -1.049
H 1.831 -1.406 1.457
H 1.678 0.625 1.760
H -0.007 -2.437 -0.173
H 0.756 -1.455 -1.413
H -1.000 -1.439 -1.246
H -1.096 0.289 2.107
H -0.902 -1.464 1.955
H -2.038 -0.628 0.917
H -0.153 1.792 0.454
H 1.891 1.332 -0.880
H 0.888 0.669 -2.181
H 0.756 2.373 -1.749
H -2.125 1.119 -0.411

Transition state (Å), 0.59 eV above it:
B 1.053 0.418 1.087
C -0.169 -0.424 0.273
C 0.309 -1.635 -0.502
C -1.386 -0.729 1.124
C -0.099 0.859 -0.352
C 0.588 1.102 -1.660
O -1.040 1.808 -0.118
H 2.118 -0.070 0.855
H 0.674 0.677 2.192
H 0.556 -2.434 0.195
H 1.199 -1.430 -1.088
H -0.470 -2.004 -1.174
H -1.649 0.079 1.808
H -1.172 -1.590 1.757
H -2.255 -0.973 0.508
H 1.112 1.532 0.531
H 1.551 0.605 -1.696
H -0.043 0.720 -2.463
H 0.729 2.170 -1.801
H -1.603 1.521 0.608

Product (Å), at +0.47 eV:
B 1.128 0.486 1.100
C -0.287 -0.409 0.150
C 0.298 -1.634 -0.507
C -1.402 -0.725 1.116
C -0.233 0.817 -0.475
C 0.584 1.141 -1.680
O -1.058 1.833 -0.159
H 2.014 -0.285 0.866
H 0.609 0.459 2.180
H 0.682 -2.312 0.253
H 1.113 -1.399 -1.184
H -0.480 -2.156 -1.068
H -1.705 0.121 1.732
H -1.070 -1.494 1.811
H -2.275 -1.104 0.579
H 1.378 1.606 0.745
H 1.527 0.606 -1.675
H 0.022 0.871 -2.576
H 0.779 2.209 -1.698
H -1.623 1.572 0.574

Bond lengths, start to saddle to product (Å; atoms in order): C5–H16 1.10, 1.64, 2.17; B1–H16 2.71, 1.25, 1.20